Isomers by computed energy, eV (gas phase, electronic energies; best shapes found; machine-learned potential)

| isomer | energy |
|---|---|
| NC(=O)Nc1cccs1 | 0.00 |
| N/C(O)=N\c1cccs1 | 0.48 ± 0.03 |
| NC(=O)/N=C1\CC=CS1 | 0.50 ± 0.03 |
| N=C(O)Nc1cccs1 | 0.64 ± 0.03 |
| [NH3+]/C([O-])=N/c1cccs1 | 1.27 ± 0.03 |
| N=C([O-])/[NH+]=C1\CC=CS1 | 1.74 ± 0.03 |
| NC(=O)N=C=C/C=C\S | 1.91 ± 0.03 |

| isomer | energy |
|---|---|
| C[Si](C)(Cl)CCC#N | 0.00 |
| C[Si]1(Cl)CCC(=N)C1 | 0.21 ± 0.02 |
| C[Si](C)(Cl)N=C1CC1 | 1.11 ± 0.02 |
| C[Si](C)(Cl)CC=C=N | 1.14 ± 0.02 |
| C[Si](C)(Cl)C1CC1=N | 1.56 ± 0.02 |
| C[Si]1(Cl)CC[C]NC1 | 2.11 ± 0.02 |

| isomer | energy |
|---|---|
| CC(=O)NNC(=O)NCl | 0.00 |
| CC(=O)NN/C(O)=N\Cl | 0.23 ± 0.03 |
| C/C(O)=[NH+]/N=C(\[O-])NCl | 0.45 ± 0.03 |
| CC(=O)N[NH2+]/C([O-])=N/Cl | 0.80 ± 0.03 |
| C/C([O-])=N/N/C(O)=[NH+]/Cl | 0.95 ± 0.03 |

| isomer | energy |
|---|---|
| CB1O[C@H](C)[C@H](CN)O1 | 0.00 |
| CBOC(C)C(=O)CN | 1.94 ± 0.03 |
| CBO/C(C)=C(/O)CN | 2.48 ± 0.03 |

| isomer | energy |
|---|---|
| NC(=O)Nc1ccc(C(F)(F)F)cc1 | 0.00 |
| N/C(O)=N\c1ccc(C(F)(F)F)cc1 | 0.49 ± 0.04 |
| N=C(O)Nc1ccc(C(F)(F)F)cc1 | 0.65 ± 0.04 |
| NC(=O)/N=C1\C=CC(C(F)(F)F)=CC1 | 1.27 ± 0.04 |

| isomer | energy |
|---|---|
| O=C(N[SiH3])N[SiH3] | 0.00 |
| N=C(N[SiH3])O[SiH3] | 0.33 ± 0.02 |
| O/C(=N/[SiH3])N[SiH3] | 0.65 ± 0.02 |
| N[SiH2]O[C]N[SiH3] | 0.78 ± 0.02 |